Easiest reactions found, calculated (gas phase, no zero-point energy; products apart, ions in contact; machine-learned potential, ±0.03 eV)

# COCN(C#[NH+])CBr

| product | barrier (eV) | reaction energy (eV) |
|---|---|---|
| C=O.C=[N+](C=N)CBr | 1.62 | 0.24 |
| Br.C=[N+](C#N)COC | 1.80 | 0.97 |
| C=O.CN(C#[NH+])CBr | 2.93 | 0.07 |
| C=O.C[NH+]=C=NCBr | 3.03 | -0.05 |

# C[C@H](CN)[C@@H](S)C(=O)Cl

| product | barrier (eV) | reaction energy (eV) |
|---|---|---|
| C[C@@H]1CN[C@@](O)(Cl)[C@@H]1S | 1.42 | -0.08 |
| CC(CN)C(S)=C=O.Cl | 1.93 | 1.13 |
| C[C@H](CN)[C@H]1S[C@]1(O)Cl | 1.99 | 0.68 |
| CC(CN)/C(S)=C(\O)Cl | 3.39 | 0.57 |

# BCN(O)C(=O)N(C)SPC

| product | barrier (eV) | reaction energy (eV) |
|---|---|---|
| B/C=N/C(=O)N(C)SPC.O | 1.96 | -0.95 |

# C#CN(O)C(=O)CBr

| product | barrier (eV) | reaction energy (eV) |
|---|---|---|
| C#C/[N+]([O-])=C(/O)CBr | 0.68 | 0.63 |
| C=C=NO.O=C=CBr | 2.20 | 1.04 |
| C=C=[N+](O)/C([O-])=C\Br | 2.39 | 1.17 |